Calculated barriers (gas phase, no zero-point energy; relative to separate molecules; closed-shell steps only; machine-learned potential)

reaction, barrier (kJ/mol)
C=CC(C)C=C.CC1C=CPS1 -> C=C[C@H](C)[C@H](C)[C@@H]1C=PS[C@H]1C | 104 ± 4
C=CC(C)C=C.CC1C=CPS1 -> C=C/C(C)=C/C[C@H]1C[C@@H](C)SP1 | 120 ± 4
C=CC(C)C=C.CC1C=CPS1 -> C=C/C(C)=C/C[C@H]1C[C@H](C)SP1 | 143 ± 4
C=CC(C)C=C.CC1C=CPS1 -> C=C[C@H]1PS[C@H](C)[C@H]1C/C=C\C | 214 ± 9
C=CC(C)C=C.CC1C=CPS1 -> C=C[C@H](C)CCC1=CPS[C@@H]1C | 381 ± 4
FC#CN(Br)C1CC1 -> FC(Br)=C=NC1CC1 | 123 ± 9
FC#CN(Br)C1CC1 -> F[C@H]1[C]N(Br)[C@@H]2C[C@H]12 | 188 ± 2
FC#CN(Br)C1CC1 -> C=CCC(F)=C=NBr | 212 ± 2
CCC(C)(S)S.O=C(F)N1NN1 -> CC[C@](C)(S)S[C@](O)(F)N1NN1 | 177 ± 4
CCC(C)(S)S.O=C(F)N1NN1 -> CCC(S)(S)CC(O)(F)N1NN1 | 333 ± 4